Loss of ethanol: 4 computed examples (gas phase, electronic energies; closed-shell steps only; machine-learned potential, ±0.6 kcal/mol)

(barrier; kcal/mol)
C[BH2-][O+](C)CCO>>CBOC.CCO  58
CCOC(C)C(=O)CCl>>C=CC(=O)CCl.CCO  71
C[C@H](CS)C[C@](C)(S)[C@H](C)O>>CC(=S)CC(C)CS.CCO  78
CCN[C@H](OC)[C@H](C)O>>CC/N=C/OC.CCO  103